Calculated barriers (electronic energies, gas phase; closed-shell steps only; machine-learned potential)

# CCC[C@@H]1C[C@H]1CN
  C=C(CCC)CCN   Ea = 3.04 ± 0.09 eV
  CCC/C=C/CCN   Ea = 3.14 ± 0.09 eV
  CCCCC/C=C/N   Ea = 3.16 ± 0.09 eV
  CCCC/C=C/CN   Ea = 3.19 ± 0.09 eV
  CCCC(C)/C=C/N   Ea = 3.39 ± 0.09 eV
  CC/C=C/C(C)CN   Ea = 3.47 ± 0.02 eV
  C=N.CCCC1CC1   Ea = 4.50 ± 0.02 eV

---

# CN1C(C=S)CP1N
  C=NP(N)C/C=C/S   Ea = 1.58 ± 0.03 eV
  CNC(C=S)CP=N   Ea = 1.80 ± 0.02 eV
  C/N=P/N.C=CC=S   Ea = 2.13 ± 0.09 eV  (retro-[2+2] cycloaddition)
  CN1/C(=C/S)CP1N   Ea = 2.47 ± 0.02 eV  ([1,3] hydrogen shift)
  CC(C=S)N(C)P=N   Ea = 2.78 ± 0.09 eV